Computed reactions and their energies (gas phase, electronic energies; closed-shell steps only; ±0.8 kcal/mol)

# OB(O)c1ccc(-c2ccccc2)cc1

| product | reaction energy (kcal/mol) | kind |
|---|---|---|
| OB1OC12C=CC(c1ccccc1)=CC2 | 64.2 |  |

# N#CCCC(=O)/N=C/C(F)F

| product | reaction energy (kcal/mol) | kind |
|---|---|---|
| O=C1CC=C=NC(C(F)F)N1 | 25.6 |  |
| FC(F)C1N=C2CCC(=N1)O2 | 59.0 |  |
| N=C=CCC(=O)/N=C/C(F)F | 26.9 |  |
| N=C1CC1C(=O)/N=C/C(F)F | 37.6 |  |